Calculated reactions, lowest barriers found (gas phase, electronic energies; products apart; ±0.6 kcal/mol)

**CCC(C)NC(C)=O**

| product | barrier (kcal/mol) | reaction energy (kcal/mol) |
|---|---|---|
| CCC(C)/N=C(\C)O | 46 | +13 |
| C=CCC.CC(=N)O | 63 | +33 |
| C=C(O)NC(C)CC | 67 | +27 |
| C/C=C/C.CC(N)=O | 83 | +20 |
| C.CCC(C)N=C=O | 86 | +15 |